Lowest calculated barriers found (gas phase, no zero-point energy; reactants and products apart; closed-shell steps only; machine-learned potential, ±0.6 kcal/mol)

reaction, barrier, reaction energy (kcal/mol)
COCOC.CP(C)C -> C.COC(OC)P(C)C | 108 | 1